Retro-[4+2] cycloaddition, calculated reaction energy (gas phase, electronic energies; products apart; from a machine-learned potential, ±0.7 kcal/mol)

reaction energy in kcal/mol
CON1COC2=C(Br)C1C2 | C=NOC.O=C1CC=C1Br | -46.1
NC1=CCC(OF)=NO1 | C=CC(N)=O.N#COF | -11.9
C/N=N/[C@H]1O[C@H](S)C=CS1 | C/N=N/C=O.S=C/C=C\S | 18.4
C=C1OCN=C=C1C#CBr | C=C=O.C=NC#CC#CBr | 7.6
FC12C=C1CCO2 | C=C1C=C1F.C=O | 25.9
O=C=C=C1CC=CCO1 | C=CC=C.O=C=C=C=O | 0.9